Lowest calculated barriers found (gas phase, electronic energies; products apart; closed-shell steps only)

From C=CC(OC(C)=O)C(F)(F)F
* CC(=O)OC/C=C/C(F)(F)F, barrier 197 ± 3 kJ/mol; ΔE = -3 ± 3 kJ/mol
* C/C=C(\OC(C)=O)C(F)(F)F, barrier 245 ± 3 kJ/mol; ΔE = -1 ± 3 kJ/mol
* C=C1O[C@@H](C(F)(F)F)[C@@H](C)O1, barrier 266 ± 3 kJ/mol; ΔE = 56 ± 3 kJ/mol
* C=C=CC(F)(F)F.CC(=O)O, barrier 283 ± 3 kJ/mol; ΔE = 104 ± 3 kJ/mol
* CC1(O)CC=C(C(F)(F)F)O1, barrier 303 ± 3 kJ/mol; ΔE = 14 ± 3 kJ/mol
* C=C=O.C=CC(O)C(F)(F)F, barrier 312 ± 3 kJ/mol; ΔE = 159 ± 3 kJ/mol
* C=CC(=O)C(F)(F)F.CC=O, barrier 312 ± 3 kJ/mol; ΔE = 129 ± 3 kJ/mol
* C=CC(OC(=C)O)C(F)(F)F, barrier 317 ± 3 kJ/mol; ΔE = 118 ± 3 kJ/mol
* C=C1OCCC(C(F)(F)F)O1, barrier 319 ± 3 kJ/mol; ΔE = 73 ± 3 kJ/mol

From C#CC(O)PN
* C=C=CO.N=P, barrier 155 ± 2 kJ/mol; ΔE = 128 ± 2 kJ/mol
* C#C/C=P\N.O, barrier 241 ± 2 kJ/mol; ΔE = -11 ± 2 kJ/mol
* C#C/C=P/N.O, barrier 243 ± 2 kJ/mol; ΔE = 7 ± 2 kJ/mol
* NPC=C=CO, barrier 287 ± 2 kJ/mol; ΔE = -22 ± 2 kJ/mol
* C#CC=O.NP, barrier 326 ± 2 kJ/mol; ΔE = 85 ± 2 kJ/mol
* C=C1OC1PN, barrier 326 ± 2 kJ/mol; ΔE = 9 ± 2 kJ/mol

From C=C(/C=C/NC(C)=O)S(C)=O
* CC(=O)NC([O-])/C=C1/C[S+]1C, barrier 213 ± 3 kJ/mol; ΔE = 192 ± 3 kJ/mol
* C=C(C/C=N\C(C)=O)S(C)=O, barrier 329 ± 3 kJ/mol; ΔE = 47 ± 3 kJ/mol
* C.C=C(/C=C/N=C=O)S(C)=O, barrier 367 ± 3 kJ/mol; ΔE = 74 ± 3 kJ/mol

From COC1(O)CCON1C#N
* COC(=O)CCON=C=N, barrier 94 ± 3 kJ/mol; ΔE = -16 ± 3 kJ/mol
* COC(=O)CCONC#N, barrier 144 ± 3 kJ/mol; ΔE = -44 ± 3 kJ/mol
* CO.N#CN1OCCC1=O, barrier 191 ± 3 kJ/mol; ΔE = 32 ± 3 kJ/mol
* COC(O)(CC=O)N=C=N, barrier 209 ± 9 kJ/mol; ΔE = -161 ± 3 kJ/mol
* CCON(C#N)C(=O)OC, barrier 319 ± 3 kJ/mol; ΔE = -41 ± 3 kJ/mol
* CO.N#CN1OCC=C1O, barrier 323 ± 3 kJ/mol; ΔE = 124 ± 3 kJ/mol

From CCC(F)OC=C=NC=N
* CCC(F)OC#C/N=C\N, barrier 173 ± 3 kJ/mol; ΔE = 21 ± 3 kJ/mol
* CCC1(F)OC=C1/N=C\N, barrier 199 ± 4 kJ/mol; ΔE = -61 ± 3 kJ/mol
* C/C=C\F.N=C/N=C\C=O, barrier 230 ± 3 kJ/mol; ΔE = 23 ± 3 kJ/mol
* F[C@@H]1CC[C@H]2N=CN[C@H]2O1, barrier 249 ± 3 kJ/mol; ΔE = -225 ± 3 kJ/mol

From NNC1=C=CC1=C=O
* C#CC(=C=C=O)NN, barrier 40 ± 2 kJ/mol; ΔE = -196 ± 2 kJ/mol
* NNC#CC=C=C=O, barrier 89 ± 3 kJ/mol; ΔE = -131 ± 2 kJ/mol
* N/N=C1/C=CC1=C=O, barrier 134 ± 2 kJ/mol; ΔE = -246 ± 2 kJ/mol

From C=NSN(C)C(C)(N)C(=C)C
* C=C(C)C(C)=N.C=NSNC, barrier 207 ± 3 kJ/mol; ΔE = 46 ± 3 kJ/mol
* C=C(C)C(=C)N.C=NSNC, barrier 226 ± 3 kJ/mol; ΔE = 63 ± 3 kJ/mol
* C=CC.C=NSN(C)C(C)=N, barrier 359 ± 3 kJ/mol; ΔE = 44 ± 3 kJ/mol
* C.C=NSN(C)C(=N)C(=C)C, barrier 371 ± 3 kJ/mol; ΔE = 28 ± 3 kJ/mol

From O=NSC#CC1CN1
* O=NSC1=[C-]C2C[NH+]12, barrier 254 ± 2 kJ/mol; ΔE = 248 ± 2 kJ/mol